Lowest calculated barriers found (electronic energies, gas phase; products apart; closed-shell steps only)

{
  "reactant": "C=C1OCOC1N",
  "reactions_kcal_mol": [
    {
      "product": "C=C(C=N)OCO",
      "barrier": 61.0,
      "reaction_energy": 7.2,
      "error": 0.5
    },
    {
      "product": "C=O.CC(=O)C=N",
      "barrier": 66.5,
      "reaction_energy": 14.4,
      "error": 0.5,
      "type": "loss of formaldehyde"
    },
    {
      "product": "NCC1=COCO1",
      "barrier": 79.2,
      "reaction_energy": 10.0,
      "error": 2.1,
      "type": "[1,3] shift of a group"
    },
    {
      "product": "C=C(OC)C(N)=O",
      "barrier": 94.3,
      "reaction_energy": -14.9,
      "error": 2.1
    }
  ]
}

{
  "reactant": "C=C1CC12CP(CCC)O2",
  "reactions_kcal_mol": [
    {
      "product": "C=C1CC1=C.CCCP=O",
      "barrier": 45.0,
      "reaction_energy": 22.1,
      "error": 0.7,
      "type": "retro-[2+2] cycloaddition"
    },
    {
      "product": "C=C1CP(CCC)OC1=C",
      "barrier": 58.6,
      "reaction_energy": -41.2,
      "error": 2.2
    },
    {
      "product": "C=C1CP(CCC)CC1=O",
      "barrier": 64.8,
      "reaction_energy": -44.3,
      "error": 0.8
    },
    {
      "product": "C#CCC1CP(CCC)O1",
      "barrier": 65.3,
      "reaction_energy": -7.1,
      "error": 2.1
    },
    {
      "product": "C=C1CC1=O.C=PCCC",
      "barrier": 68.7,
      "reaction_energy": 40.5,
      "error": 0.7,
      "type": "retro-[2+2] cycloaddition"
    },
    {
      "product": "C#CC1(C)CP(CCC)O1",
      "barrier": 79.3,
      "reaction_energy": -7.3,
      "error": 2.1
    }
  ]
}